Calculated reactions, lowest barriers found (gas phase, no zero-point energy; products apart)

From CC(O)N/C(F)=C/N
* CC=O.N=C(F)CN, barrier 37.8 ± 0.6 kcal/mol, energy change 5.7 ± 0.6 kcal/mol  (loss of acetaldehyde)
* CC=O.N/C=C(/N)F, barrier 47.0 ± 0.6 kcal/mol, energy change 16.5 ± 0.6 kcal/mol  (loss of acetaldehyde)
* C=CO.N=C(F)CN, barrier 55.5 ± 0.6 kcal/mol, energy change 15.0 ± 0.6 kcal/mol
* C/C=N/C(F)=C/N.O, barrier 58.5 ± 0.6 kcal/mol, energy change 8.5 ± 0.6 kcal/mol  (loss of water)
* CC(O)/N=C(\F)CN, barrier 66.6 ± 0.6 kcal/mol, energy change -6.0 ± 0.6 kcal/mol  ([1,3] hydrogen shift)

* * *

From OCC1=C(Br)CC1
* C=C(Br)C(=C)CO, barrier 35.9 ± 0.5 kcal/mol, energy change -6.2 ± 0.5 kcal/mol  (ring opening)
* Br[C@H]1CC[C@@]12CO2, barrier 75.2 ± 0.5 kcal/mol, energy change 6.8 ± 0.5 kcal/mol
* OCC1=C(CBr)C1, barrier 81.0 ± 0.5 kcal/mol, energy change 24.7 ± 0.5 kcal/mol
* BrC1=CCC1.C=O, barrier 81.5 ± 2.1 kcal/mol, energy change 21.9 ± 0.5 kcal/mol  (loss of formaldehyde)